Calculated reaction path (electronic energies, gas phase; machine-learned potential, ±0.7 kcal/mol)

CNC1=NCCN=NC1 → C/N=C1\CN=NCCN1 ([1,3] hydrogen shift)

Start (Å)
C 1.1 -0.7 -2.5
N 0.0 -1.1 -1.6
C -0.2 -0.4 -0.4
N -1.4 -0.2 -0.1
C -1.8 0.4 1.2
C -0.7 1.0 2.0
N 0.2 0.0 2.6
N 1.0 -0.6 1.8
C 1.1 -0.2 0.4
H 1.0 0.4 -2.9
H 2.1 -0.7 -2.0
H 1.1 -1.3 -3.4
H -0.8 -1.2 -2.1
H -2.3 -0.4 1.8
H -2.6 1.1 1.0
H -0.1 1.7 1.4
H -1.2 1.6 2.8
H 1.9 -0.8 0.0
H 1.4 0.8 0.3

Saddle point (Å), 41.0 kcal/mol above the start
C 1.1 -1.1 -2.6
N -0.0 -0.9 -1.6
C 0.0 -0.2 -0.5
N -1.2 0.1 -0.3
C -1.8 0.4 1.1
C -0.8 1.0 2.0
N 0.2 -0.1 2.5
N 1.1 -0.5 1.7
C 1.2 0.1 0.4
H 1.0 -0.3 -3.3
H 2.1 -1.0 -2.1
H 1.0 -2.0 -3.0
H -1.3 -0.6 -1.4
H -2.2 -0.5 1.5
H -2.6 1.1 0.9
H -0.3 1.8 1.5
H -1.3 1.4 2.9
H 2.1 -0.4 -0.0
H 1.4 1.2 0.4

Product (Å), 0.2 kcal/mol from the start
C 1.3 -1.5 -2.2
N 0.0 -0.9 -1.7
C -0.0 -0.2 -0.7
N -1.3 0.4 -0.4
C -1.8 0.4 1.0
C -0.8 1.0 1.9
N 0.3 0.0 2.3
N 1.1 -0.3 1.5
C 1.1 0.3 0.1
H 1.6 -0.9 -3.1
H 2.1 -1.5 -1.5
H 1.1 -2.5 -2.5
H -2.0 0.0 -1.1
H -2.0 -0.6 1.3
H -2.7 1.0 1.0
H -0.3 1.9 1.6
H -1.3 1.2 2.9
H 2.1 0.1 -0.3
H 1.0 1.4 0.2

Bond lengths, start to saddle to product (Å; atoms in order): N2–H13 1.01, 1.35, 2.31; N4–H13 2.30, 1.35, 1.01


O=C=CC1NC(F)=C1CO → N=C(F)/C(=C/C=C=O)CO (ring opening)

Start (Å)
O -0.5 -3.2 -2.4
C -0.4 -2.5 -1.5
C -0.2 -1.7 -0.5
C -0.8 -0.3 -0.4
N -1.8 -0.1 0.8
C -0.9 1.0 1.1
F -1.2 1.8 2.1
C 0.0 0.8 0.2
C 1.4 1.3 -0.1
O 2.4 0.5 0.4
H 0.5 -2.0 0.3
H -1.3 -0.1 -1.3
H -2.7 0.1 0.5
H 1.6 1.4 -1.1
H 1.5 2.3 0.4
H 2.3 0.4 1.4

Saddle point (Å), 15.7 kcal/mol above the start
O -0.7 -3.2 -2.5
C -0.3 -2.4 -1.7
C 0.2 -1.5 -0.9
C -0.6 -0.3 -0.6
N -1.9 -0.1 0.9
C -1.1 1.0 1.0
F -1.3 2.0 1.8
C -0.0 0.8 0.1
C 1.4 1.2 0.2
O 2.2 0.3 0.8
H 1.1 -1.7 -0.3
H -1.4 -0.1 -1.3
H -2.9 0.2 0.9
H 1.8 1.3 -0.8
H 1.5 2.2 0.7
H 1.9 0.2 1.7

Product (Å), -29.4 kcal/mol from the start
O 0.0 -3.1 -2.9
C 0.3 -2.3 -2.2
C 0.6 -1.3 -1.3
C -0.4 -0.6 -0.6
N -2.6 0.7 0.8
C -1.4 1.0 0.9
F -1.0 2.1 1.6
C -0.2 0.4 0.2
C 1.2 1.0 0.4
O 2.1 0.0 1.0
H 1.6 -1.1 -1.1
H -1.5 -0.9 -0.7
H -3.2 1.2 1.3
H 1.6 1.2 -0.5
H 1.1 1.9 1.1
H 1.7 -0.3 1.8

Bond lengths, start to saddle to product (Å; atoms in order): C4–N5 1.53, 2.00, 2.84